Loss of bromide, calculated (gas phase, electronic energies; closed-shell steps only; machine-learned potential, ±2 kJ/mol)

(barrier; kJ/mol)
- CC1(Br)OPCSC1=O → CC1=C(O)SCP=[O+]1.[Br-]: 220
- CN([C@H](O)Cl)[C@H](N)Br → C[NH+](C=N)C(O)Cl.[Br-]: 243
- CC(Br)N(C)CN → C=C[NH+](C)CN.[Br-]: 301
- C[C@H]1CCCO[C@@]1(C)Br → CC1=C(C)[OH+]CCC1.[Br-]: 371